Isomers by computed energy, kcal/mol (gas phase, no zero-point energy; best shapes found; ±0.6 kcal/mol)

C=NC1(C)CCN[SiH2]1 < C=CC1(C)NCN[SiH2]1 < C=CC(C)(N=C)[SiH2]N < C[C@@]1([SiH2]N)[C@H]2CCN21
0.0, 3.6, 7.0, 22.5